[R]C1=CC(=O)C=CC1=O with vinyl alcohol (addition): computed barriers against R (electronic energies, gas phase; relative to separate molecules; lowest routes found)

R = trifluoromethyl: C=CO.O=C1C=CC(=O)C(C(F)(F)F)=C1 → O=CC[C@H]1C(=O)C=CC(=O)[C@@H]1C(F)(F)F

| R | barrier (kcal/mol) | reaction energy (kcal/mol) |
|---|---|---|
| cyano | 20.8 ± 0.9 | -29.5 ± 0.9 |
| 4-pyridyl | 21.9 ± 1.2 | -27.0 ± 1.2 |
| trifluoromethyl | 22.5 ± 1.1 | -30.1 ± 1.1 |
| hydroxymethyl | 24.4 ± 0.5 | -26.3 ± 0.5 |
| chloromethyl | 25.3 ± 0.9 | -28.3 ± 0.9 |
| 2-oxopropyl | 26.5 ± 0.6 | -27.2 ± 0.6 |
| propargyl | 27.1 ± 0.6 | -27.0 ± 0.6 |
| methoxy | 31.7 ± 0.5 | -23.2 ± 0.5 |